Calculated start, saddle point and product (electronic energies, gas phase; from a machine-learned potential, ±0.7 kcal/mol)

C=C1NCC(=O)OC1=C → O=C1CNC2=C(CC2)O1 (ring closure (ring of 4))

16
reactant, positions in Å
C -1.942 1.055 -0.290
C -0.698 0.572 -0.164
N 0.381 1.314 0.311
C 1.444 0.549 0.930
C 1.974 -0.433 -0.087
O 3.124 -0.721 -0.228
O 1.026 -1.005 -0.874
C -0.319 -0.794 -0.576
C -1.143 -1.829 -0.721
H -2.712 0.481 -0.777
H -2.187 2.049 0.058
H 0.119 2.149 0.809
H 2.263 1.202 1.210
H 1.123 -0.014 1.816
H -2.195 -1.721 -0.515
H -0.760 -2.780 -1.055

16
transition state, 46.6 kcal/mol above the reactant
C -1.916 0.635 -0.511
C -0.524 0.515 -0.194
N 0.438 1.391 0.274
C 1.530 0.663 0.902
C 2.029 -0.470 0.005
O 3.187 -0.737 -0.125
O 1.080 -1.245 -0.594
C -0.218 -0.773 -0.456
C -1.428 -1.510 -0.595
H -2.210 0.554 -1.544
H -2.597 1.197 0.126
H 0.129 2.229 0.738
H 2.377 1.317 1.076
H 1.233 0.198 1.851
H -2.071 -1.627 0.262
H -1.541 -2.265 -1.369

16
product, 13.3 kcal/mol relative to the reactant
C -1.937 0.274 -0.474
C -0.480 0.467 -0.122
N 0.459 1.453 0.151
C 1.611 0.804 0.786
C 2.032 -0.534 0.160
O 3.177 -0.873 0.126
O 1.060 -1.396 -0.264
C -0.188 -0.813 -0.302
C -1.568 -1.250 -0.689
H -2.265 0.771 -1.385
H -2.653 0.454 0.326
H 0.118 2.234 0.690
H 2.485 1.443 0.737
H 1.411 0.562 1.838
H -2.071 -1.939 -0.012
H -1.691 -1.585 -1.718

Bond lengths, start to saddle to product (Å; atoms in order): C1-C9 3.02, 2.20, 1.58